[1,5] hydrogen shift, calculated (electronic energies, gas phase; closed-shell steps only)

barrier, reaction energy in kcal/mol
B/C(NC)=C(O)/C(C)=C/C>>BC(=N/C)/C(O)=C(/C)CC  41.5 ± 0.8  7.1 ± 0.7
C/N=C/C#CN>>CNC=C=C=N  44.1 ± 0.4  -1.9 ± 0.4
CSc1cnc[nH]1>>CSC1=NCN=C1  50.2 ± 0.5  9.4 ± 0.5
CC(C)(C)c1cnc[nH]1>>CC(C)(C)C1C=NC=N1  50.9 ± 0.6  16.7 ± 0.6
c1ncc(C2CC2)[nH]1>>C1=NC=NC1C1CC1  51.2 ± 0.6  18.1 ± 0.6
c1ncc(C2CO2)[nH]1>>C1=NCN=C1C1CO1  51.8 ± 0.6  15.3 ± 0.6
C=C(N=C=CSCC)PC>>CCSC#C/N=C(\C)PC  52.4 ± 0.7  2.0 ± 0.7
OCc1cnc[nH]1>>OCC1=NCN=C1  52.7 ± 0.5  14.1 ± 0.5
C=C(C)c1cnc[nH]1>>C=C(C)C1C=NC=N1  53.2 ± 0.6  21.4 ± 0.6
c1ncc(C2CO2)[nH]1>>C1=NC=N[C@H]1[C@@H]1CO1  53.3 ± 0.6  19.0 ± 0.6
FC(F)(F)Oc1cnc[nH]1>>FC(F)(F)OC1C=NC=N1  53.6 ± 0.7  17.1 ± 0.7
c1ccc(Cc2cnc[nH]2)cc1>>C1=NC=NC1Cc1ccccc1  55.3 ± 0.8  17.4 ± 0.8
COc1cnc[nH]1>>COC1C=NC=N1  55.6 ± 0.5  19.1 ± 0.5
CO/N=c1\[nH]c(C)ccc1N>>CO/N=C1\N=C(C)C=CC1N  75.2 ± 0.8  23.8 ± 0.8
O=C1C2=C1CCC2>>OC1=C2CCC=C12  89.5 ± 0.3  33.9 ± 0.3